Calculated reactions, lowest barriers found (gas phase, no zero-point energy; products apart; machine-learned potential, ±0.02 eV)

Reactant: CS/N=C(\Cl)C(C)Cl
Product: CSN=C=C(C)Cl.Cl
Barrier: 2.23 eV
Reaction energy: +1.50 eV

Reactant: CS/N=C(\Cl)C(C)Cl
Product: C=S.CC(Cl)C(=N)Cl
Barrier: 2.81 eV
Reaction energy: +0.93 eV

Reactant: CS/N=C(\Cl)C(C)Cl
Product: C=CCl.CSN[C]Cl
Barrier: 3.57 eV
Reaction energy: +2.84 eV